Partners for C=NCN: lowest calculated barriers found (gas phase, electronic energies; reactants and products apart; closed-shell steps only; machine-learned potential, ±0.4 kcal/mol)

- acetic acid → CC(=O)OCNCN (barrier 11.1 kcal/mol, reaction energy -15.4 kcal/mol)
- dimethylamine → CNCN(C)CN (barrier 72.1 kcal/mol, reaction energy -17.4 kcal/mol)
- hydrazine → NCNCNN (barrier 42.5 kcal/mol, reaction energy -19.2 kcal/mol)
- methanethiol → CSCNCN (barrier 33.3 kcal/mol, reaction energy -19.8 kcal/mol)
- silane → C=NCN[SiH3].[H][H] (barrier 45.2 kcal/mol, reaction energy -5.5 kcal/mol)